Calculated reaction path (gas phase, electronic energies; ±3 kJ/mol)

CCC(Cl)(CSC)C(C)=N → CC/C(=C/SC)C(C)=N.Cl (loss of hydrogen chloride)

Start (Å)
C 2.4 1.5 -0.3
C 1.8 0.4 0.6
C 0.3 0.1 0.3
Cl -0.7 1.5 0.6
C 0.1 -0.3 -1.2
S -1.5 -0.9 -1.6
C -2.3 0.5 -2.2
C -0.1 -1.1 1.2
C -1.3 -1.0 2.1
N 0.5 -2.2 1.0
H 2.5 1.2 -1.3
H 3.4 1.7 0.1
H 1.8 2.4 -0.2
H 1.8 0.7 1.6
H 2.3 -0.5 0.5
H 0.8 -1.1 -1.4
H 0.4 0.5 -1.8
H -2.6 1.2 -1.4
H -3.2 0.2 -2.8
H -1.7 1.1 -2.9
H -1.1 -0.1 2.8
H -1.4 -1.9 2.7
H -2.2 -0.7 1.6
H 0.2 -2.9 1.6

Saddle point (Å), 226 kJ/mol above the start
C 2.7 1.1 -0.4
C 1.8 0.4 0.5
C 0.5 -0.2 -0.0
Cl -0.6 2.3 -0.4
C 0.4 -0.4 -1.4
S -0.9 -1.3 -2.3
C -2.4 -0.7 -1.5
C -0.5 -0.7 1.0
C -1.1 0.2 2.0
N -0.5 -2.0 0.9
H 3.1 0.4 -1.2
H 3.5 1.5 0.1
H 2.2 1.9 -0.9
H 1.5 1.0 1.4
H 2.3 -0.5 1.0
H 1.3 -0.4 -2.0
H 0.0 0.8 -1.4
H -2.7 -1.2 -0.6
H -3.2 -0.8 -2.3
H -2.3 0.4 -1.3
H -0.4 0.8 2.5
H -1.6 -0.5 2.8
H -1.8 0.8 1.5
H -1.1 -2.4 1.7

Product (Å), 60 kJ/mol from the start
C 2.8 0.9 -0.5
C 1.7 0.5 0.5
C 0.5 -0.2 -0.1
Cl -1.0 2.8 -0.9
C 0.4 -0.4 -1.4
S -0.9 -1.1 -2.4
C -2.4 -1.1 -1.4
C -0.4 -0.8 1.0
C -0.8 0.2 2.1
N -0.8 -2.0 0.9
H 3.2 -0.0 -1.0
H 3.6 1.4 -0.0
H 2.4 1.5 -1.3
H 1.3 1.4 1.0
H 2.1 -0.1 1.3
H 1.2 -0.1 -2.0
H -0.5 1.7 -1.0
H -2.4 -1.9 -0.8
H -3.2 -1.2 -2.2
H -2.5 -0.2 -0.9
H 0.1 0.4 2.7
H -1.5 -0.3 2.7
H -1.2 1.1 1.7
H -1.4 -2.2 1.7

Bond lengths, start to saddle to product (Å; atoms in order): C3–Cl4 1.81, 2.78, 3.53; C5–H17 1.09, 1.18, 2.31; Cl4–H17 2.86, 1.97, 1.29